Calculated reaction path (gas phase, electronic energies; ±0.02 eV)

CNC(O)C(=O)OC → CN.COC(=O)C=O (loss of methylamine)

Reactant (Å):
C 2.8 0.4 -0.5
N 1.5 -0.3 -0.5
C 0.5 0.3 0.3
O 0.7 0.2 1.7
C -0.9 -0.2 -0.2
O -1.1 -0.6 -1.3
O -1.8 -0.0 0.7
C -3.1 -0.4 0.3
H 2.7 1.4 -1.0
H 3.5 -0.2 -1.1
H 3.2 0.5 0.5
H 1.2 -0.6 -1.4
H 0.5 1.4 0.1
H 0.9 -0.7 1.8
H -3.1 -1.5 -0.0
H -3.4 0.2 -0.5
H -3.7 -0.3 1.2

Transition state (Å), 1.58 eV above it:
C 2.7 0.4 -0.6
N 1.6 -0.5 -0.2
C 0.5 0.1 0.7
O 0.7 -0.7 1.7
C -0.9 -0.2 0.0
O -1.0 -0.9 -1.0
O -1.9 0.4 0.7
C -3.2 0.1 0.2
H 2.3 1.2 -1.3
H 3.4 -0.2 -1.1
H 3.1 0.9 0.3
H 1.1 -1.0 -1.0
H 0.6 1.1 0.8
H 1.6 -1.1 0.8
H -3.3 -1.0 0.2
H -3.3 0.4 -0.9
H -3.8 0.6 0.8

Product (Å), at +0.61 eV:
C 3.0 0.2 -1.4
N 2.3 -0.6 -0.4
C -0.2 0.5 1.8
O -0.5 0.9 2.9
C -1.2 0.1 0.7
O -0.9 -0.4 -0.4
O -2.5 0.2 1.1
C -3.5 -0.1 0.2
H 2.6 1.2 -1.5
H 3.1 -0.2 -2.4
H 4.1 0.4 -1.0
H 1.3 -0.7 -0.7
H 0.9 0.3 1.4
H 2.7 -1.5 -0.3
H -3.3 -1.2 -0.1
H -3.4 0.5 -0.7
H -4.4 0.0 0.7

Changing bonds at start, saddle and product (Å; atoms numbered as listed): N2-C3 1.43, 1.51, 3.43; O4-H14 0.96, 1.38, 5.05; N2-H14 2.39, 1.21, 1.01


CCC1C(=O)NCC(=N)C1=O → CCC1C(=O)C(=N)CN=C1O ([1,3] hydrogen shift)

Reactant (Å):
C -1.9 -1.8 0.2
C -0.5 -1.7 0.9
C 0.3 -0.5 0.5
C 0.7 -0.7 -1.0
O 0.6 -1.7 -1.6
N 1.1 0.5 -1.6
C 1.5 1.7 -0.8
C 0.4 2.0 0.1
N 0.0 3.2 0.4
C -0.3 0.8 0.8
O -1.2 1.0 1.5
H -2.4 -2.7 0.6
H -2.5 -0.9 0.4
H -1.8 -2.0 -0.8
H 0.0 -2.6 0.8
H -0.7 -1.6 2.0
H 1.3 -0.5 1.0
H 1.5 0.4 -2.5
H 1.6 2.5 -1.5
H 2.4 1.6 -0.3
H -0.7 3.2 1.1

Transition state (Å), 1.93 eV above it:
C -1.9 -1.6 0.0
C -0.7 -1.7 0.9
C 0.4 -0.6 0.6
C 0.8 -0.6 -0.8
O 1.0 -1.6 -1.6
N 1.3 0.5 -1.5
C 1.4 1.8 -0.9
C 0.4 2.0 0.2
N -0.0 3.2 0.5
C -0.2 0.8 0.9
O -1.0 0.9 1.8
H -2.6 -2.4 0.3
H -2.4 -0.7 0.2
H -1.7 -1.7 -1.0
H -0.2 -2.7 0.7
H -0.9 -1.7 1.9
H 1.2 -0.8 1.2
H 1.4 -0.6 -2.3
H 1.2 2.5 -1.7
H 2.4 1.9 -0.5
H -0.7 3.1 1.2

Product (Å), at +0.47 eV:
C -1.9 -1.5 -0.0
C -0.6 -1.7 0.8
C 0.4 -0.5 0.5
C 0.9 -0.5 -0.9
O 0.9 -1.7 -1.5
N 1.3 0.6 -1.5
C 1.4 1.8 -0.8
C 0.3 2.0 0.2
N -0.1 3.2 0.5
C -0.1 0.8 1.0
O -0.9 0.9 1.9
H -2.6 -2.3 0.2
H -2.4 -0.6 0.2
H -1.7 -1.5 -1.1
H -0.1 -2.6 0.6
H -0.8 -1.7 1.8
H 1.3 -0.7 1.2
H 1.3 -1.5 -2.4
H 1.3 2.6 -1.5
H 2.4 1.9 -0.4
H -0.8 3.1 1.3

Bond lengths, start to saddle to product (Å; atoms in order): N6-H18 1.01, 1.33, 2.23; O5-H18 2.44, 1.33, 0.97


C[C@]12C[C@@]1([SiH3])O2 → C=C([SiH3])C(C)=O

Reactant (Å):
C -0.2 1.7 0.9
C 0.7 0.6 0.4
C 1.5 0.3 -0.8
C 0.5 -0.7 -0.1
Si -1.0 -1.7 -0.5
O 1.1 -0.6 1.2
H 0.4 2.4 1.5
H -1.0 1.3 1.5
H -0.6 2.2 0.1
H 2.5 0.0 -0.7
H 1.1 0.7 -1.7
H -2.0 -1.5 0.6
H -0.7 -3.2 -0.6
H -1.5 -1.3 -1.8

Transition state (Å), 0.74 eV above it:
C -0.0 1.9 0.9
C 0.4 0.5 0.5
C 1.2 0.3 -0.9
C -0.1 -0.3 -0.6
Si -0.9 -2.0 -0.5
O 0.6 -0.5 1.3
H 0.8 2.4 1.5
H -0.9 1.8 1.6
H -0.2 2.5 0.1
H 2.1 -0.3 -1.0
H 1.1 1.2 -1.4
H -1.9 -2.0 0.6
H 0.1 -3.1 -0.4
H -1.6 -2.2 -1.8

Product (Å), at -2.31 eV:
C 0.2 1.9 1.1
C -0.1 0.4 0.9
C 0.6 0.4 -1.4
C 0.1 -0.3 -0.4
Si -0.4 -2.1 -0.4
O -0.6 -0.2 1.9
H 1.2 2.1 0.9
H -0.1 2.2 2.1
H -0.4 2.5 0.4
H 0.8 -0.2 -2.4
H 0.9 1.4 -1.4
H -1.8 -2.3 -0.1
H 0.4 -2.9 0.6
H -0.1 -2.6 -1.7

Changing bonds at start, saddle and product (Å; atoms numbered as listed): C2-C3 1.49, 1.61, 2.47; C4-O6 1.48, 2.03, 2.33